Isomers by computed energy, kcal/mol (gas phase, electronic energies; best shapes found; from a machine-learned potential)

CC/C(N)=C(/C)CC(=O)S < CC/C(N)=C(/C)CC(O)=S < C=C1C[C@@H](O)S[C@@]1(N)CC < CC/C(N)=C(/C)[C@@H]1S[C@H]1O
0.0, 2.1 ± 0.7, 4.3 ± 0.7, 15.5 ± 0.7

CC[C@@]1(Cl)CC[C@@H](C)C1 < C=C(C)CC(C)(Cl)CC < CC[C@@](C)(Cl)[C@H]1C[C@H]1C
0.0, 15.8 ± 0.6, 25.2 ± 0.6

CC(C)=NC1CCCN1C < C=C(C)NC1CCCN1C < C=C(C)/N=C/N(C)CCC < C=C(C)[N-]C1CCC[NH+]1C < C=C([CH2-])[NH2+]C1CCCN1C < [CH-]=C(C)[NH2+]C1CCCN1C
0.0, 2.4 ± 0.7, 5.2 ± 0.7, 38.5 ± 0.7, 60.1 ± 0.7, 70.4 ± 0.7

CCC(=O)/C(CC)=N\SC < C/C=C(O)/C(CC)=N\SC < C/C=C(O)/C(=C/C)NSC < CC/C(N=S)=C(\O)C(C)C < C/C=C1\OC1(CC)NSC
0.0, 7.6 ± 0.7, 12.8 ± 0.7, 15.8 ± 2.1, 29.6 ± 0.7

S=C1OCC2=C1CCN2 < S=C1OCC2=NCCC12 < SC1=C2CCN=C2CO1 < OCC1=NCCC1=C=S < SC1OCC2=C1CC=N2 < SC1=C2CCN3[C@H](O1)[C@H]23
0.0, 2.0 ± 0.6, 10.4 ± 0.6, 14.1 ± 0.6, 16.0 ± 0.6, 58.3 ± 0.6

NC1=CC[C@@H]2C[C@H]12 < N=C=CCC1CC1 < NC#CCC1CC1 < N[C][C@@]12CC[C@@H]1C2
0.0, 24.6 ± 0.5, 35.7 ± 0.5, 51.8 ± 0.5